Easiest reactions found, calculated (gas phase, electronic energies; reactants and products apart; closed-shell steps only)

Start: NCCC1=C(F)NC1

| product | reaction energy (eV) | barrier (eV) |
|---|---|---|
| C=C(CCN)C(=N)F | -1.21 ± 0.02 | 1.20 ± 0.02 |
| NCC[C@@]12CN1[C@H]2F | 0.49 ± 0.02 | 3.23 ± 0.03 |
| F[C@@]12NCC[C@H]1CN2 | 0.01 ± 0.02 | 3.29 ± 0.02 |

Start: COC(C)/C=N\SCN

| product | reaction energy (eV) | barrier (eV) |
|---|---|---|
| C=N.COC(C)/C=N\S | 1.16 ± 0.03 | 2.33 ± 0.03 |
| C=N.COC(C)CN=S | 1.90 ± 0.09 | 2.44 ± 0.03 |
| C/C=C/NSCN.C=O | 0.82 ± 0.03 | 2.69 ± 0.03 |

Start: CC(=C(O)O)C(N)C=O

| product | reaction energy (eV) | barrier (eV) |
|---|---|---|
| C[C@@]1(C(=O)O)[C@H](N)[C@@H]1O | -0.34 ± 0.03 | 0.41 ± 0.03 |
| CC(=C=O)C(N)C=O.O | 0.70 ± 0.03 | 1.89 ± 0.03 |
| C=C=C(O)O.N/C=C\O | 2.26 ± 0.03 | 3.29 ± 0.03 |

Start: CNC1(C=S)C=CCO1

| product | reaction energy (eV) | barrier (eV) |
|---|---|---|
| CN[C@@]12OC=C[C@@H]1[C@@H]2S | 0.19 ± 0.03 | 1.72 ± 0.03 |
| CNC(/C=C\C=O)=C/S | -0.21 ± 0.03 | 1.78 ± 0.03 |
| C=N.S/C=C1\C=CCO1 | 0.57 ± 0.03 | 1.84 ± 0.03 |
| C/[NH+]=C(C=S)/C=C\C[O-] | 1.85 ± 0.09 | 2.06 ± 0.09 |
| C=N.S=CC1=CCCO1 | 0.66 ± 0.03 | 2.13 ± 0.03 |
| CNC1(C[S-])C=CC=[O+]1 | 1.29 ± 0.09 | 2.14 ± 0.03 |

Start: COC(Br)/C(C)=C(\O)C#N

| product | reaction energy (eV) | barrier (eV) |
|---|---|---|
| C/C(=C\Br)C(=O)C#N.CO | 0.60 ± 0.03 | 1.50 ± 0.03 |
| C/C(=C/Br)C(=O)C#N.CO | 0.86 ± 0.03 | 1.74 ± 0.03 |
| COC(Br)C(C)=C=O.[C-]#[NH+] | 1.63 ± 0.03 | 3.59 ± 0.03 |
| COC(Br)/C(C)=C(\[O-])C#[NH+] | 2.17 ± 0.03 | 3.62 ± 0.03 |
| CO/C(Br)=C(\C)C(O)=C=N | 1.55 ± 0.03 | 4.27 ± 0.03 |

Start: C[C@@H]1[C@H]2O[C@@]2(C)N1C#N

| product | reaction energy (eV) | barrier (eV) |
|---|---|---|
| C/C=C/O/C(C)=N/C#N | -1.20 ± 0.03 | 1.89 ± 0.03 |
| C=C1[C@H](O)[C@@H](C)N1C#N | -0.52 ± 0.03 | 1.96 ± 0.03 |
| C=C1O[C@@H]1[C@@H](C)N=C=N | 0.28 ± 0.03 | 2.13 ± 0.03 |
| C[C@H]1N=C=N[C@]2(C)O[C@H]12 | 0.46 ± 0.03 | 2.27 ± 0.03 |
| C=C1O[C@@H]1[C@@H](C)NC#N | 0.13 ± 0.03 | 2.43 ± 0.03 |

Start: CC/N=C(\C)N(C)O

| product | reaction energy (eV) | barrier (eV) |
|---|---|---|
| CC/N=C(\C)[NH+](C)[O-] | 0.97 ± 0.02 | 2.18 ± 0.02 |
| C=N/C(C)=N/CC.O | -0.74 ± 0.02 | 2.81 ± 0.02 |
| C=C([N-]CC)[NH+](C)O | 1.57 ± 0.03 | 3.12 ± 0.02 |
| CC/N=C1\CN1C.O | 0.39 ± 0.02 | 3.38 ± 0.09 |
| C.C=NC(=C)N(C)O | 1.33 ± 0.02 | 3.62 ± 0.02 |

Start: CC(=N)C(=C=O)CO

| product | reaction energy (eV) | barrier (eV) |
|---|---|---|
| CC1=C(CO)C(=O)N1 | 0.29 ± 0.02 | 1.46 ± 0.02 |
| CC#N.OC#CCO | 1.81 ± 0.02 | 2.30 ± 0.02 |
| C=O.CC(=N)C#CO | 2.29 ± 0.02 | 2.47 ± 0.02 |
| C=C(N)C(=C=O)CO | 0.25 ± 0.02 | 2.77 ± 0.02 |
| CC(=N)C1COC1=O | -0.58 ± 0.02 | 2.95 ± 0.02 |
| C=O.CC(=N)C=C=O | 0.84 ± 0.02 | 3.01 ± 0.02 |
| O=C/C(CO)=C1\CN1 | 1.16 ± 0.02 | 3.02 ± 0.02 |

Start: C=CC(C)(CC)C(=S)C(C)C

| product | reaction energy (eV) | barrier (eV) |
|---|---|---|
| C=CC(C)(C=C)C(S)C(C)C | 0.42 ± 0.03 | 2.55 ± 0.03 |
| C/C=C(\C)CC.CC(C)=C=S | 1.01 ± 0.03 | 2.70 ± 0.03 |
| C/C=C(/C)CC.CC(C)=C=S | 1.01 ± 0.03 | 2.79 ± 0.03 |
| C#C.CC/C(C)=C(/S)C(C)C | 1.77 ± 0.03 | 2.83 ± 0.03 |
| CCC1(C)CCSC1=C(C)C | -0.80 ± 0.03 | 2.91 ± 0.09 |

Start: CN[Si]1(S[SiH3])CN[SiH2]1

| product | reaction energy (eV) | barrier (eV) |
|---|---|---|
| CN[Si]1([SiH3])CN[SiH2]S1 | -0.83 ± 0.02 | 1.54 ± 0.02 |
| CN[SiH]1CN[SiH2][SiH2]S1 | -0.66 ± 0.02 | 2.50 ± 0.02 |
| C=[NH+][Si]([SiH2-])(NC)S[SiH3] | 1.66 ± 0.03 | 2.99 ± 0.02 |
| C/N=[Si]1/CN[SiH2]1.[SiH3]S | 2.91 ± 0.02 | 3.03 ± 0.02 |
| C/N=[Si](/[SiH2]NC)S[SiH3] | 1.05 ± 0.02 | 3.14 ± 0.02 |

Start: O[C@@]1(F)BO[C@@H]2CC[C@@H]21

| product | reaction energy (eV) | barrier (eV) |
|---|---|---|
| OB[C@@](O)(F)[C@@H]1C=CC1 | 0.53 ± 0.03 | 3.10 ± 0.03 |
| C=COBC(O)(F)C=C | 0.77 ± 0.03 | 3.18 ± 0.09 |
| FC1=C2CCC2OB1.O | 1.10 ± 0.03 | 3.39 ± 0.03 |
| O=C(F)BOC1CCC1 | -0.10 ± 0.03 | 3.53 ± 0.03 |
| BO[C@@H]1CC[C@@H]1C(=O)F | 0.13 ± 0.03 | 3.54 ± 0.03 |

Start: C=C=C(O)Cl.SNC1=CC2=NC=NN12

| product | reaction energy (eV) | barrier (eV) |
|---|---|---|
| C=C(C(=O)Cl)C1=NC=NNC(NS)=C1 | -3.39 ± 0.04 | 0.14 ± 0.04 |
| N#C/C=C(/NS)N1N=CC/C1=C(\O)Cl | -3.36 ± 0.04 | 1.22 ± 0.04 |